Loss of hydrogen: 12 computed examples (gas phase, electronic energies; products apart; closed-shell steps only; ±2 kJ/mol)

(barrier, reaction energy; kJ/mol)
CCC([SiH3])(S)C(=O)C[SiH2]C | CC[C@@]1([SiH3])S[Si@H](C)CC1=O.[H][H] | 193 | -32
C/C=C(\O)OCC[SiH3] | C=CC(=O)OCC[SiH3].[H][H] | 238 | +47
CN/C(O)=C(/O)Cl | CNC(=O)C(=O)Cl.[H][H] | 254 | -25
NC1=C(O)CCS1 | N=C1SCCC1=O.[H][H] | 285 | +94
C[C@@H]1NO[C@H](C)N1C=O | CC1=[N+](C=O)C(C)[N-]O1.[H][H] | 311 | +253
CCC(C)C(=C=O)N([SiH3])CC | CCC1C[SiH2]N(CC)C1=C=O.[H][H] | 317 | +58
CC[SiH](C)CN | CC[Si]1(C)CN1.[H][H] | 320 | +133
OC1CBCO1 | O=C1CBCO1.[H][H] | 349 | +49
OC/C=C(\Cl)C(O)F | O=C(F)/C(Cl)=C/CO.[H][H] | 372 | +69
CC/C(C)=C(\C)Br | C=C(Br)C(=C)CC.[H][H] | 378 | +155
CCCBCO | CCCBC=O.[H][H] | 405 | +129
CCNC(F)ON | C/C=N/C(F)ON.[H][H] | 435 | +137